Calculated reaction path (gas phase, no zero-point energy; machine-learned potential, ±0.6 kcal/mol)

CC/C(C)=N/COC → C=NC(C)CC.C=O (loss of formaldehyde)

Reactant (Å):
C -2.44 1.67 0.33
C -1.92 0.23 0.37
C -0.58 0.10 -0.28
C -0.50 0.32 -1.77
N 0.43 -0.16 0.45
C 1.73 -0.25 -0.18
O 2.75 -0.39 0.76
C 2.67 -1.62 1.46
H -2.56 2.02 -0.70
H -1.75 2.33 0.84
H -3.41 1.74 0.81
H -1.83 -0.11 1.40
H -2.63 -0.43 -0.14
H -0.03 -0.53 -2.26
H -1.49 0.46 -2.20
H 0.10 1.20 -2.00
H 1.74 -1.11 -0.87
H 1.97 0.65 -0.74
H 3.50 -1.64 2.16
H 1.73 -1.70 2.00
H 2.77 -2.46 0.77

Transition state (Å), 50 kcal/mol above it:
C -2.24 1.35 0.38
C -1.39 0.15 0.80
C -0.10 0.09 0.02
C -0.25 -0.29 -1.44
N 0.85 0.96 0.46
C 2.03 0.86 -0.11
O 2.60 -0.82 0.57
C 1.65 -1.69 0.62
H -2.54 1.28 -0.67
H -1.67 2.27 0.52
H -3.15 1.40 0.98
H -1.15 0.22 1.86
H -1.95 -0.78 0.65
H 0.69 -0.60 -1.90
H -0.96 -1.10 -1.55
H -0.62 0.57 -2.00
H 2.17 0.54 -1.14
H 2.83 1.45 0.31
H 1.41 -2.12 1.59
H 0.51 -1.04 0.48
H 1.54 -2.38 -0.23

Product (Å), at +14 kcal/mol:
C -2.16 1.50 0.05
C -1.75 0.10 0.47
C -0.32 -0.28 0.07
C -0.12 -0.31 -1.44
N 0.59 0.56 0.84
C 1.47 1.25 0.24
O 2.75 -1.95 -0.27
C 2.56 -2.09 0.92
H -2.17 1.62 -1.04
H -1.47 2.24 0.46
H -3.16 1.74 0.41
H -1.82 0.01 1.55
H -2.43 -0.63 0.03
H 0.88 -0.68 -1.69
H -0.85 -0.99 -1.89
H -0.25 0.67 -1.89
H 1.62 1.26 -0.84
H 2.13 1.87 0.84
H 2.66 -1.25 1.62
H -0.15 -1.29 0.45
H 2.26 -3.06 1.34

Changing bonds at start, saddle and product (Å; atoms numbered as listed): C6-O7 1.40, 1.90, 3.48; C8-H20 1.09, 1.33, 2.86; C3-H20 3.71, 1.35, 1.09